Isomers by computed energy, kcal/mol (gas phase, no zero-point energy; best shapes found)

| isomer | energy |
|---|---|
| N=C1COC=CO1 | 0.0 |
| O=C[C@H]1O[C@@]12CN2 | 36.7 ± 0.5 |
| [CH2-]/[NH+]=C1/OC1C=O | 65.2 ± 0.5 |

---

| isomer | energy |
|---|---|
| C[C@H]1C[C@@]12N[C@H]2C | 0.0 |
| C[C@H]1C=C1[C@H](C)N | 6.2 ± 0.5 |
| CC1=C(C(C)C)N1 | 17.6 ± 0.5 |

---

| isomer | energy |
|---|---|
| CB1N[C@H](C)C[C@@H](C)O1 | 0.0 |
| CC[C@@H]1NB(C)O[C@@H]1C | 5.2 ± 0.6 |
| C=CCC(C)NB(C)O | 13.8 ± 0.6 |
| C=CCC(C)OB(C)N | 16.6 ± 0.6 |
| C/C=C\C(C)OB(C)N | 16.7 ± 0.6 |
| C/C=N/B(C)OC(C)C | 25.8 ± 0.6 |

---

| isomer | energy |
|---|---|
| CCCC(=N)OC=O | 0.0 |
| CC1CC(=N)OCO1 | 6.8 ± 0.6 |
| CC1C=C(N)OCO1 | 13.0 ± 0.6 |
| C=CCC(=N)OCO | 19.0 ± 0.6 |
| CC(C)OCOC#N | 26.6 ± 0.6 |
| CC(C=C=N)OCO | 35.1 ± 0.6 |

---

| isomer | energy |
|---|---|
| C=C(C)C/C(C)=C/C(C)=O | 0.0 |
| CC1=C[C@]2(C)C[C@]2(C)CO1 | 5.6 ± 0.4 |
| CC#C[C@H](C)C[C@@H](C)C=O | 19.3 ± 0.4 |
| C=CCO/C(C)=C/C(=C)C | 28.3 ± 0.4 |
| CC1=C=C(C)OCC(C)C1 | 29.1 ± 0.4 |
| C=C=C=C(C)CC(C)CO | 37.8 ± 0.4 |

---

| isomer | energy |
|---|---|
| CC1=[N+]([O-])CCNC1C | 0.0 |
| CC1=C(C)N(O)CCN1 | 2.8 ± 0.6 |
| CC1=[NH+]CCN([O-])C1C | 40.6 ± 2.1 |
| C=C1[NH2+]CCN(O)[C-]1C | 64.8 ± 0.7 |

---

| isomer | energy |
|---|---|
| C/C=C1\[SiH2]CCC1N | 0.0 |
| C/C=C(/C=N)[SiH2]CC | 6.8 ± 0.6 |
| CC=C=CCC[SiH2]N | 7.5 ± 0.6 |
| C/C=C\[SiH2]CCC=N | 13.6 ± 0.6 |

---

| isomer | energy |
|---|---|
| CC(C)(C)C/C=[NH+]\O | 0.0 |
| C=[N+](O)C(C)(C)CC | 0.1 ± 0.6 |
| CC(C)(C)C/C=N\[OH2+] | 23.5 ± 0.6 |

---

| isomer | energy |
|---|---|
| COPC1CCCC1=N | 0.0 |
| COPC1CCC=C1N | 1.5 ± 0.6 |
| COP1[C@H]2CCC[C@]21N | 1.9 ± 0.6 |

---

| isomer | energy |
|---|---|
| C/C(=[NH+]/O)c1ccc(C(F)(F)F)cc1 | 0.0 |
| C/C(=N/[OH2+])c1ccc(C(F)(F)F)cc1 | 26.2 ± 1.0 |
| C/C(N=[OH+])=C1\C=CC(C(F)(F)F)=CC1 | 32.4 ± 1.0 |